Calculated reactions, lowest barriers found (gas phase, no zero-point energy; products apart; closed-shell steps only)

reaction, barrier, reaction energy (kJ/mol)
C=C=C1NC(CC)CO1 >> C=CC1=NC(CC)CO1  185 ± 3  -140 ± 3
C=C=C1NC(CC)CO1 >> C=C=C=NC(CC)CO  315 ± 3  53 ± 3
C=C=C1NC(CC)CO1 >> C=C=C=[NH+]C(CC)C[O-]  324 ± 9  289 ± 9
CC1C=C/C1=N\O >> C/C=C/C=C=NO  171 ± 2  24 ± 2
CC1C=C/C1=N\O >> C=CC(C)C#[N+][O-]  273 ± 2  10 ± 2
CC1C=C/C1=N\O >> CC(C#N)/C=C\O  315 ± 9  -217 ± 2
CC1C=C/C1=N\O >> CC1=CC=C1NO  368 ± 2  190 ± 2
CC1C=C/C1=N\O >> CC1CC=C1N=O  380 ± 2  60 ± 9
C#CCCC(=C)C=O >> C=C1CC=C=CC1O  246 ± 1  88 ± 1
C#CCCC(=C)C=O >> C#CC/C=C1\CC1O  278 ± 9  144 ± 1
C#CCCC(=C)C=O >> C=C1C=C(C=O)CC1  332 ± 1  -144 ± 1
CN(CN)C(O)CBr >> CN(/C=C/Br)CN.O  219 ± 2  66 ± 2
CN(CN)C(O)CBr >> CNCN.O=CCBr  234 ± 2  79 ± 2
CN(CN)C(O)CBr >> C=N.CNC(O)CBr  256 ± 2  89 ± 2
CN(CN)C(O)CBr >> CBr.CN(C=O)CN  273 ± 3  -3 ± 2
CN(CN)C(O)CBr >> CN(/C=C\Br)CN.O  308 ± 3  77 ± 2
CN(CS)C(C)(C)O >> C[NH+](C[S-])C(C)(C)O  123 ± 2  62 ± 2
CN(CS)C(C)(C)O >> CC(C)=O.CNCS  173 ± 2  43 ± 2
CN(CS)C(C)(C)O >> C=C(C)N(C)CS.O  227 ± 3  64 ± 2
CN(CS)C(C)(C)O >> CN(C=S)C(C)(C)O.[H][H]  346 ± 2  73 ± 2
CCC(N)(Cl)C(N)N >> CCC(=N)C(N)N.Cl  85 ± 2  90 ± 2
CCC(N)(Cl)C(N)N >> CCC(N)(Cl)C=N.N  236 ± 2  76 ± 2
CCC(N)(Cl)C(N)N >> C/C=C(\N)C(N)N.Cl  318 ± 2  88 ± 2
CCC(N)(Cl)C(N)N >> CCC([NH3+])(Cl)[C-](N)N  339 ± 2  328 ± 2
CO/N=C(\C)CC=N >> C=C1CC(N)N1OC  205 ± 2  82 ± 2
CO/N=C(\C)CC=N >> CO/N=C(C)/C=C/N  267 ± 2  -10 ± 2
CO/N=C(\C)CC=N >> C.C=C(CC=N)N=O  338 ± 9  113 ± 2
CO/N=C(\C)CC=N >> C#N.CON=C(C)C  406 ± 3  33 ± 2
C=CC(CC)(CC)N=C >> C#N.CC=C(CC)CC  177 ± 3  -5 ± 3
C=CC(CC)(CC)N=C >> C=C.C=C/C(CC)=N/C  232 ± 3  83 ± 3
C=CC(CC)(CC)N=C >> C=C.C=N/C(=C\C)CC  249 ± 3  87 ± 3
C=CC(CC)(CC)N=C >> C#C.CCC(CC)=NC  278 ± 3  141 ± 3
C=CC(CC)(CC)N=C >> C=N[C@@]1(CC)[C@@H](C)[C@H]1C  342 ± 9  19 ± 3
C=CC(CC)(CC)N=C >> [CH]NC(C=C)(CC)CC  347 ± 3  145 ± 3